[R]COP(C)(=O)OC: computed barriers against R (gas phase, no zero-point energy; closed-shell steps only; lowest routes found; machine-learned potential, ±0.7 kcal/mol)

R = silyl: COP(C)(=O)OC[SiH3] → COP1(C)(O)OC1[SiH3]

R,barrier / kcal/mol,reaction energy / kcal/mol
carboxy,53,44
methylsulfinyl,54,45
trifluoromethyl,57,46
bromo,60,46
fluoromethyl,60,45
silyl,61,47
2-thienyl,61,46
difluoromethyl,61,47
chloro,62,45
H,65,49
oxiranyl,69,51